Computed reactions, easiest found (electronic energies, gas phase; relative to separate molecules; products apart, ions in contact; closed-shell steps only)

From O=CC(/C=C/O)C(=O)O
  O/C=C\C=C\O.O=C=O   barrier 28.9 ± 0.4 kcal/mol   energy change -3.5 ± 0.4 kcal/mol  (loss of carbon dioxide)
  O=C(O)C1=COC(O)C1   barrier 49.3 ± 0.4 kcal/mol   energy change -14.6 ± 0.4 kcal/mol
  O=CC1=C(O)OC(O)C1   barrier 50.1 ± 0.4 kcal/mol   energy change 0.1 ± 0.4 kcal/mol
  O=CCC(C=O)C(=O)O   barrier 61.3 ± 0.4 kcal/mol   energy change -10.9 ± 0.4 kcal/mol  ([1,3] hydrogen shift)

From C=C1[C@@H]2C(=S)[C@H]12.FC1C/C1=C/Cl
  C=C1[C@@H]2[C@@H](S[C@@H](Cl)C3=C[C@@H]3F)[C@H]12   barrier 35.5 ± 0.8 kcal/mol   energy change -11.0 ± 0.9 kcal/mol  (addition)

From Br.COCOCc1ccc(Cl)cc1
  COCOC[C@]1(Br)C=C[C@H](Cl)C=C1   barrier 41.6 ± 1.0 kcal/mol   energy change 15.8 ± 1.0 kcal/mol  (addition)
  COCOC[C@H]1C=C[C@](Cl)(Br)C=C1   barrier 42.5 ± 0.9 kcal/mol   energy change 16.2 ± 0.9 kcal/mol  (addition)
  COCOCC1=CC=C(Cl)CC1Br   barrier 43.6 ± 0.9 kcal/mol   energy change 11.9 ± 0.9 kcal/mol  (addition)
  COCOC[C@@H]1C=CC(Cl)=C[C@H]1Br   barrier 46.3 ± 0.9 kcal/mol   energy change 14.7 ± 0.9 kcal/mol  (addition)

From C#N.COCOCN
  COCOCNC=N   barrier 60.2 ± 0.6 kcal/mol   energy change -12.3 ± 0.6 kcal/mol  (addition)
  COC/N=C\OCN   barrier 86.7 ± 0.6 kcal/mol   energy change -9.0 ± 0.6 kcal/mol
  COCOC(N)C=N   barrier 97.6 ± 0.6 kcal/mol   energy change -7.0 ± 0.6 kcal/mol  (addition)

From Nc1ccc(COCOCC2CO2)cc1
  CC(=O)COCOCc1ccc(N)cc1   barrier 63.3 ± 2.3 kcal/mol   energy change -28.1 ± 1.1 kcal/mol

From COCOCC(=O)O.CS
  COCOCC(O)(O)SC   barrier 41.8 ± 0.7 kcal/mol   energy change 0.8 ± 0.7 kcal/mol  (addition)
  COCOCC(=O)SC.O   barrier 50.3 ± 0.7 kcal/mol   energy change -2.2 ± 0.7 kcal/mol

From Br[C@@]12C=C[C@@H]1S2.O=Nn1[nH][nH][nH]s1
  O=NN1N=[NH+]NS1.[S-]C1(Br)C=CC1   barrier 38.8 ± 1.1 kcal/mol   energy change 13.8 ± 2.2 kcal/mol

From COCOCC(C)=O.NN
  CC(=O)NN.COCOC   barrier 60.3 ± 0.7 kcal/mol   energy change -16.0 ± 0.7 kcal/mol